Calculated reaction energies (gas phase, electronic energies; reactants and products apart; closed-shell steps only; ±0.7 kcal/mol)

Reactions of NS/C(P)=C(\[SiH3])P
1. N=[S+][C-](P)C([SiH3])P; energy change +16.7 kcal/mol  ([1,4] hydrogen shift)
2. NSC1=[PH2]PC1[SiH3]; energy change +25.6 kcal/mol
3. PC1=C(P)SN[SiH2]1.[H][H]; energy change -2.9 kcal/mol  (loss of hydrogen)
4. NS.[SiH3]C(P)=C=P; energy change +29.8 kcal/mol
5. [NH3+][SiH2]/C(P)=C(/P)[S-]; energy change -21.0 kcal/mol
6. N.PC1=C(P)S[SiH2]1; energy change -16.5 kcal/mol  (loss of ammonia)
7. NSC(=P)C([SiH3])P; energy change -1.9 kcal/mol  ([1,3] hydrogen shift)

Reactions of C=C1PCC1=S.CCP/C=C/N
1. CCP[C@H](C=N)[C@@]1(C)PCC1=S; energy change -24.9 kcal/mol  (addition)

Reactions of CC(C)C1(Cl)CCCOC1=O
1. CC(C)=C1CCCOC1=O.Cl; energy change +15.2 kcal/mol  (loss of hydrogen chloride)
2. C=CC.OC1=C(Cl)CCCO1; energy change +41.2 kcal/mol  (loss of propene)
3. CC(C)C(Cl)(C=O)CCC=O; energy change +19.0 kcal/mol
4. C=CCC(Cl)(C(=O)O)C(C)C; energy change +6.1 kcal/mol
5. CC(C)C1(Cl)CCCO1.[C-]#[O+]; energy change +11.5 kcal/mol  (loss of carbon monoxide)
6. C[C@H]1COCCC[C@@]1(Cl)C=O; energy change +23.6 kcal/mol

Reactions of C=C(F)C/C(O)=N/N
1. CC1(F)CC(=O)N1N; energy change -13.4 kcal/mol
2. C[C@]1(F)C[C@@]1(O)N=N; energy change +21.2 kcal/mol
3. C#CC/C(O)=N/N.F; energy change +28.0 kcal/mol  (loss of hydrogen fluoride)

Reactions of S=C=N/N=C1/OCCC1=S
1. S=C1CCOC12N=NC2=S; energy change +26.7 kcal/mol  (ring closure (ring of 4))
2. [S-]c1n[s+]c2c(n1)OCC2; energy change -9.2 kcal/mol
3. S=C=N/N=C1/OCC=C1S; energy change -3.9 kcal/mol  ([1,3] hydrogen shift)
4. S=C=N/N=C1/[OH+]CC=C1[S-]; energy change +60.0 kcal/mol  (hydrogen shift)

Reactions of C#CO/C(OC)=C(C)/N=C/O
1. C#COC(=O)/C(C)=N\C(C)O; energy change -23.8 kcal/mol  ([1,5] shift of a group)
2. C#C.C=C(/N=C/O)C(=O)OC; energy change -21.7 kcal/mol  (loss of acetylene)
3. C#COC1(/C(C)=N\CO)CO1; energy change +14.9 kcal/mol